Easiest reactions found, calculated (electronic energies, gas phase; products apart; ±0.3 kcal/mol)

C=CC(O)(O)COC
- C=CC(=O)COC.O: Ea = 45.3 kcal/mol, energy change 9.4 kcal/mol  (loss of water)
- C=C/C(O)=C/OC.O: Ea = 66.2 kcal/mol, energy change 13.0 kcal/mol  (loss of water)
- C=CC(=O)CO.CO: Ea = 69.1 kcal/mol, energy change 10.2 kcal/mol  (loss of methanol)
- COC[C@]1(O)O[C@@H]1C: Ea = 75.1 kcal/mol, energy change 10.4 kcal/mol
- C=C=C(O)COC.O: Ea = 78.0 kcal/mol, energy change 33.9 kcal/mol  (loss of water)
- C=C.COCC(=O)O: Ea = 81.0 kcal/mol, energy change 3.3 kcal/mol  (loss of ethylene)
- C=CC(=O)O.COC: Ea = 87.9 kcal/mol, energy change 0.3 kcal/mol